Calculated reaction energies (gas phase, electronic energies; products apart; closed-shell steps only; from a machine-learned potential)

# CC1=CC(C)CO1
1. CC(=O)C=C(C)C; energy change -19 ± 1 kJ/mol
2. CC/C=C\C(C)=O; energy change -2 ± 1 kJ/mol
3. CC1=C[C-](C)C[OH+]1; energy change 327 ± 1 kJ/mol
4. CC#CC(C)CO; energy change 101 ± 1 kJ/mol

* * *

# CC(C)(N)COCN
1. C=N.CC(C)(N)CO; energy change 82 ± 2 kJ/mol
2. C=O.CC(C)(N)CN; energy change 68 ± 2 kJ/mol
3. C=C(C)COCN.N; energy change 81 ± 2 kJ/mol
4. CC(C)([NH3+])[CH-]OCN; energy change 273 ± 3 kJ/mol
5. CC(C)=COCN.N; energy change 59 ± 2 kJ/mol
6. CC(C)=N.[CH2-][OH+]CN; energy change 429 ± 2 kJ/mol
7. CCC(C)(N)OCN; energy change -13 ± 2 kJ/mol
8. C.CC(=N)COCN; energy change 64 ± 2 kJ/mol
9. CC(C)=N.COCN; energy change 81 ± 2 kJ/mol
10. CC(C)C(N)OCN; energy change -10 ± 2 kJ/mol
11. CC(CN)COCN; energy change 30 ± 2 kJ/mol

* * *

# CN[C@H]1N[C@H]1SC#COC
1. CNC(C=N)SC#COC; energy change -76 ± 3 kJ/mol
2. C/N=C/C=N.COC#CS; energy change 2 ± 3 kJ/mol
3. CNC1C=N1.COC=C=S; energy change 64 ± 3 kJ/mol
4. CN.COC#CSC1C=N1; energy change 121 ± 3 kJ/mol
5. CO[C@@H]1[C]S[C@@H]2N[C@@H]2NC1; energy change 21 ± 3 kJ/mol

* * *

# C=NC(Cl)(Br)CC
1. C=N/C(Br)=C\C.Cl; energy change 54 ± 2 kJ/mol
2. C/N=C(\Cl)Br.C=C; energy change 106 ± 2 kJ/mol
3. C=NC(C)(Cl)CBr; energy change -18 ± 2 kJ/mol
4. C=N[C@H](Br)[C@@H](C)Cl; energy change -12 ± 2 kJ/mol